Loss of propene, calculated barrier and reaction energy (electronic energies, gas phase; products apart; closed-shell steps only)

barrier, reaction energy in eV
- C=CC(C=O)C(C)C → C/C=C\C=O.C=CC: 2.44 ± 0.01, 0.93 ± 0.01
- CCCCC(S)CC → C=CC.CCC(C)S: 4.09 ± 0.09, 0.98 ± 0.02
- C=CC(C=O)C(C)C → C=C/C=C/O.C=CC: 2.35 ± 0.01, 1.23 ± 0.01
- CCCOCOCCCl → C=CC.OCOCCCl: 3.30 ± 0.03, 0.69 ± 0.03
- C=CCOCOC → C=CC.COC=O: 2.00 ± 0.01, -0.56 ± 0.01
- C=CCC(N)(CC)NC → C=CC.CC/C(N)=N\C: 1.88 ± 0.03, 0.35 ± 0.03
- C=CCOCOCC#CC → C=CC.CC#CCOC=O: 1.99 ± 0.02, -0.53 ± 0.02
- C=CCOCOCC(N)=O → C=CC.NC(=O)COC=O: 1.90 ± 0.03, -0.58 ± 0.03
- C=CCCOCOCCC → C=CC.C=CCCOCO: 3.23 ± 0.02, 0.64 ± 0.02
- C=CCOCOCCC(=O)O → C=CC.O=COCCC(=O)O: 2.02 ± 0.02, -0.55 ± 0.02
- CCCOCOC → C=CC.COCO: 3.19 ± 0.01, 0.63 ± 0.01
- CC(C)C(C=O)/C=C/CCl → C=CC.O=C/C=C/CCCl: 2.47 ± 0.03, 0.93 ± 0.03